Calculated relative energies of isomers, kJ/mol (gas phase, electronic energies; best shapes found; machine-learned potential)

CO/C=C(\[O-])F < CO/C([O-])=C/F < CO/[C-]=C(\O)F
0, 29 ± 2, 203 ± 2

---

COC(=S)C(=S)C1CO1 < COC(=S)/C(S)=C1/CO1 < COC1=[S+]CC([O-])C1=S < COC(=S)C1=[S+]C1C[O-]
0, 23 ± 3, 115 ± 9, 219 ± 9